Loss of formaldehyde, calculated (gas phase, no zero-point energy; products apart; closed-shell steps only)

reaction energy, barrier in kcal/mol
- CO/C(OCO)=C(/C)CN → C=O.COC(=O)C(C)CN: -14 ± 1, 25 ± 1
- C/C=C(\F)N(C)CO → C=O.CC/C(F)=N/C: 9 ± 1, 33 ± 1
- CC(F)(CO)C(=N)CCl → C/C(F)=C(/N)CCl.C=O: 26 ± 1, 44 ± 1
- CN(C)/C=C(/Cl)SCO → C=O.CN(C)CC(=S)Cl: 18 ± 1, 44 ± 1
- CN(CC=O)P(C#N)CO → C=O.CN(CC=O)P=C=N: 46 ± 1, 45 ± 1
- COC1C=C1CO → C=O.OCC1=CC1: 14 ± 1, 46 ± 1
- CCC(C)(/C=C\F)OCO → C=O.CCC(C)(O)/C=C\F: 15 ± 1, 46 ± 1
- C=C(C)C(CO)C(=O)Br → C=C(C)/C=C(/O)Br.C=O: 38 ± 1, 46 ± 1
- O=C=C/C=C/CCO → C=CCC=C=O.C=O: 24 ± 1, 50 ± 1
- O=C=C/C=C/CO → C=CC=C=O.C=O: 20 ± 1, 73 ± 2
- C=C(C)[C@H](C)[Si@@H](OC)[SiH2]P → C=C(C)C(C)[SiH2][SiH2]P.C=O: 47 ± 1, 82 ± 1
- C[C@H](CO)[Si@@H](C)C=O → C=O.CC[SiH](C)C=O: 20 ± 1, 89 ± 1
- C=N[C@H](C)C[C@@H](C)OC → C=NC(C)CCC.C=O: 12 ± 1, 91 ± 2
- C=CC(O)(CO)CCC → C=CC(O)CCC.C=O: 23 ± 1, 101 ± 1
- C=C(C)C(=S)C(CO)CBr → C=C(C)C(=S)CCBr.C=O: 19 ± 1, 102 ± 1